Loss of ethylene: 6 computed examples (gas phase, electronic energies; products apart; closed-shell steps only)

(reaction energy; kcal/mol)
C=C[C@@](N)(CC)[C@H]([SiH3])CC → C=C.CCC(=N)C([SiH3])CC: 15.0 ± 0.7
CCC1C(C)=NS/C1=N\C → C/N=c1/cc(C)[nH]s1.C=C: 30.4 ± 0.7
CCC(O)(OC)/C(=C/Br)CS → C=C.CO/C(O)=C(/CS)CBr: 22.7 ± 0.8
C=COC(Cl)=C=N → C=C.N#CC(=O)Cl: -22.7 ± 0.5
C=C=NCC[SiH3] → C=C.N#CC[SiH3]: -6.4 ± 0.4
CCC1(SN=S)C=CC1 → C=C.S=NSC1=CCC1: 27.0 ± 2.1